Computed barriers for different R in [R]C=CCCl with methyl azide ([3+2] cycloaddition) (gas phase, no zero-point energy; relative to separate molecules; lowest routes found; machine-learned potential, ±0.7 kcal/mol)

R = oxiranyl: CN=[N+]=[N-].ClC/C=C\C1CO1 → CN1N=N[C@H](CCl)[C@@H]1[C@H]1CO1

R,barrier relative to R = H / kcal/mol,reaction energy / kcal/mol
2-thienyl,3,-27
ethynyl,0,-25
oxiranyl,1,-30
formyl,-1,-26
H,0,-29
(R = H: 18 kcal/mol)